Computed reactions, easiest found (electronic energies, gas phase; relative to separate molecules; closed-shell steps only)

Start: C=COC.COCOCS(C)=O

| product | barrier (kcal/mol) | reaction energy (kcal/mol) | kind |
|---|---|---|---|
| [CH2-][S+](COCOC)OC(C)OC | 60 ± 1 | 9 ± 1 | addition |

Start: O=C(O)OCBr.O=CC12CN1N2

| product | barrier (kcal/mol) | reaction energy (kcal/mol) | kind |
|---|---|---|---|
| O=C(OCBr)O[C@@H](O)[C@]12CN1N2 | 41 ± 1 | -9 ± 1 | addition |

Start: O=CC/C=C/C1CC1

| product | barrier (kcal/mol) | reaction energy (kcal/mol) | kind |
|---|---|---|---|
| C1=COC(C2CC2)C1 | 62 ± 1 | -2 ± 1 |  |
| C/C=C/C=C/CC=O | 63 ± 2 | -12 ± 1 |  |
| C1=CC(C2CC2)OC1 | 63 ± 1 | 1 ± 1 |  |
| CCC=C=CCC=O | 64 ± 2 | 5 ± 1 |  |
| O/C=C/C=C/C1CC1 | 70 ± 1 | 4 ± 1 | [1,3] hydrogen shift |
| C=C(C)/C=C/CC=O | 72 ± 2 | -12 ± 1 |  |

Start: COCOCC=O.O=[O+][O-]

| product | barrier (kcal/mol) | reaction energy (kcal/mol) | kind |
|---|---|---|---|
| COCOCC(=O)OOO | 18 ± 2 | -60 ± 1 | addition |
| COC(OCC=O)OOO | 24 ± 2 | -52 ± 1 | addition |